Calculated reaction energies (electronic energies, gas phase; ±0.03 eV)

Reactant: C[C@@H]1C2=C1C(Cl)=C[C@@H](O)O2
Product: CC1C(=O)/C1=C(Cl)\C=C\O
Reaction energy: -0.71 eV

Reactant: C[C@@H]1C2=C1C(Cl)=C[C@@H](O)O2
Product: C=CC1=C=C(Cl)CC(O)O1
Reaction energy: -0.50 eV

Reactant: C[C@@H]1C2=C1C(Cl)=C[C@@H](O)O2
Product: C[C@H]1C2=C(Cl)C=C(O)O[C@H]21
Reaction energy: -0.87 eV

Reactant: C[C@@H]1C2=C1C(Cl)=C[C@@H](O)O2
Product: C[C@H]1C2=C(Cl)C=CO[C@@]21O
Reaction energy: -0.64 eV